Addition, calculated barrier (gas phase, no zero-point energy; relative to separate molecules; closed-shell steps only)

(barrier; kcal/mol)
C=[N+](C)[O-].NC(=O)c1ccccc1>>CN(O)COC(=N)c1ccccc1  6.8 ± 0.9
B.C#CCc1ccccc1>>B[C@H]1C=CC=C[C@@H]1CC#C  10.8 ± 0.8
B.N#CCc1ccccc1>>BC1C=CC(CC#N)=CC1  11.7 ± 0.7
BC.Brc1ccccc1>>CBC1C=CC(Br)=CC1  17.1 ± 0.7
BC.Clc1ccccc1>>CBC1C=C(Cl)C=CC1  17.9 ± 0.7
Cl.O=Cc1ccccc1>>O/C=C1/C=CC=CC1Cl  23.0 ± 0.7
C[C@H]1N[C@H]1NO.O=C(Br)CNO>>C[C@H]1N[C@H]1N(O)[C@@](O)(Br)CNO  26.3 ± 0.8
Brc1ccccc1.CBC>>CB(C)C1(Br)C=CC=CC1  27.5 ± 0.8
C=C(CS)NO.OC(Cl)CCCl>>C[C@](CS)(NO)O[C@@H](Cl)CCCl  34.7 ± 0.9
C/C=C1\COP1.O=c1oocc1[SiH3]>>C=C[C@]1([C@@H]2OOC(=O)[C@H]2[SiH3])COP1  35.2 ± 0.9
Br.OB(O)c1ccccc1>>OB(O)[C@H]1C=CC=C[C@@H]1Br  40.0 ± 0.8
B.Nc1ccc(-c2ccccc2)cc1>>BC1(c2ccc(N)cc2)C=CCC=C1  40.2 ± 1.0
Br.FC(F)(F)c1ccccc1>>FC(F)(F)[C@@H]1C=C[C@@H](Br)C=C1  40.8 ± 0.9
Br.OB(O)c1ccccc1>>OB(O)C1=CC=CCC1Br  41.1 ± 0.8
BO.CP(C)c1ccccc1>>CP(C)C1(BO)C=CC=CC1  42.5 ± 0.8
Br.Clc1ccccc1>>Cl[C@@H]1C=C[C@@H](Br)C=C1  43.0 ± 0.7
C=CO.O=C(O)Cc1ccccc1>>O=CC[C@H]1C=CC=C[C@@H]1CC(=O)O  46.3 ± 0.5
Br.FC(F)(F)c1ccccc1>>FC(F)(F)C1=CC=CCC1Br  46.5 ± 0.8
C1=CCC=C1.O=Cc1ccccc1>>O/C=C1/C=CC=CC1C1C=CC=C1  46.7 ± 2.1
BO.FC(F)(F)Oc1ccccc1>>OBC1C=CCC(OC(F)(F)F)=C1  48.1 ± 0.9
C#N.CCc1ccccc1>>C/C=C1/C=CC=CC1C=N  48.9 ± 0.7
C#N.c1ccc(C2CC2)cc1>>N#CC1C=CCC=C1C1CC1  53.9 ± 0.8
C#N.CSc1ccccc1>>CSC1=CC(C#N)C=CC1  55.0 ± 0.7
BO.OB(O)c1ccccc1>>BOC1(B(O)O)C=CCC=C1  66.6 ± 0.9
C[SiH2]C1CO1.FC1=CCBC1>>F[C@]1(C[SiH2][C@H]2CO2)CBCC1  87.5 ± 0.8